Retro-[4+2] cycloaddition: 5 computed examples (gas phase, electronic energies; products apart; closed-shell steps only)

reaction energy, barrier in kJ/mol
C=C1OCC=CS1>>C=C=O.C=CC=S  82 ± 2  161 ± 2
OC1=COCCO1>>C=C.O=CC(=O)O  -17 ± 1  191 ± 1
CC(C)C1NCC(N)=CN1C>>C=C(N)/C=N/C.CC(C)C=N  77 ± 3  203 ± 3
C=C=NC1=NCCCO1>>C=C.C=C=NC(=O)N=C  125 ± 3  206 ± 3
OC1CN=CC(=C=S)S1>>C=NC=C=C=S.OC=S  175 ± 3  233 ± 3